Calculated reactions, lowest barriers found (gas phase, electronic energies; reactants and products apart; closed-shell steps only; machine-learned potential)

reaction, reaction energy, barrier (kcal/mol)
C1CP2OC12 >> [CH-]1CCP=[O+]1  15 ± 2  34 ± 2
C1CP2OC12 >> O=PC1CC1  -10 ± 1  47 ± 1
C1CP2OC12 >> OC1CC=P1  11 ± 1  64 ± 1
CC#CC1NCCCS1 >> CC#C/C=N/CCCS  12 ± 1  47 ± 2
CC#CC1NCCCS1 >> CC=C=CNCCC=S  19 ± 1  51 ± 1
CC#CC1NCCCS1 >> C=C=[C-]C1[NH2+]CCCS1  60 ± 1  67 ± 1
CC#CC1NCCCS1 >> C#CC.C1=NCCCS1  16 ± 1  68 ± 1
CC#CC1NCCCS1 >> C=CCSC(N)C#CC  17 ± 1  76 ± 1
C1NCSO1.CC1C(O)=C1F >> C1NCSO1.CCC(F)=C=O  -36 ± 1  39 ± 1
CNCC(S)CSC >> C=C(S)CSC.CN  18 ± 1  65 ± 1
CNCC(S)CSC >> CNC/C=C\SC.S  21 ± 1  72 ± 1
CNCC(S)CSC >> CNC.CSCC=S  24 ± 1  74 ± 1
CNCC(S)CSC >> CNC/C=C/SC.S  22 ± 1  74 ± 1
CNCC(S)CSC >> CNCC=S.CSC  25 ± 1  80 ± 1
CNCC(S)CSC >> C=NC.CSC[CH-][SH2+]  82 ± 1  84 ± 1
NC(O)C=O.OCOC=S >> N/C(O)=C/OC(S)OCO  1 ± 1  34 ± 1
N[C@H]1CSC[C@H]1C=O >> N=CCSC/C=C/O  22 ± 1  40 ± 1
N[C@H]1CSC[C@H]1C=O >> N=CCSC/C=C\O  20 ± 1  42 ± 1
N[C@H]1CSC[C@H]1C=O >> O[C@H]1N[C@H]2CSC[C@@H]12  8 ± 1  50 ± 1
N[C@H]1CSC[C@H]1C=O >> C=C(C=O)C(N)CS  14 ± 1  65 ± 1
N[C@H]1CSC[C@H]1C=O >> N.O=CC1C=CSC1  14 ± 1  67 ± 1
N[C@H]1CSC[C@H]1C=O >> NC1CSC/C1=C/O  3 ± 1  72 ± 1
N[C@H]1CSC[C@H]1C=O >> N[C@@H]1[C@H]2CS[C@@H]1[C@@H]2O  15 ± 1  94 ± 1
C/N=C1\OCCCS1 >> C=CCSC(=O)NC  -12 ± 1  62 ± 1
C/N=C1\OCCCS1 >> C/N=C1\OC(C)CS1  -8 ± 1  79 ± 1
C/N=C1\OCCCS1 >> C/N=C/SCCC=O  4 ± 1  80 ± 1
C/N=C1\OCCCS1 >> C=NC(=O)SCCC  -6 ± 1  81 ± 1
C/N=C1\OCCCS1 >> C=CCO/C(S)=N\C  19 ± 1  81 ± 2
CCN1CC2=C1C2 >> C=C1C/C1=N\CC  -56 ± 1  19 ± 1
CCN1CC2=C1C2 >> C=C1C/C1=N/CC  -55 ± 1  23 ± 1
C[C@H](F)[C@@](C)(S)N(C)C >> C[C@H](F)[C@@](C)([S-])[NH+](C)C  12 ± 1  29 ± 1
C[C@H](F)[C@@](C)(S)N(C)C >> C/C(F)=C(/C)N(C)C.S  18 ± 1  43 ± 1
C[C@H](F)[C@@](C)(S)N(C)C >> C.CC(F)C(=S)N(C)C  0 ± 1  72 ± 1
C[C@H](F)[C@@](C)(S)N(C)C >> CC(=S)N(C)C.CCF  3 ± 1  78 ± 1
BCCCC(C)N >> C[C@H]([NH3+])[C@H]1[BH2-]CC1  30 ± 1  49 ± 1
BCCCC(C)N >> B[C@H](CC)[C@@H](C)N  2 ± 1  67 ± 1
BCCCC(C)N >> BCCCC=C.N  11 ± 1  73 ± 1
BCCCC(C)N >> BCCCC=N.C  17 ± 1  87 ± 2
C=NC1=CC(F)CO1 >> F[C@H]1COC2=NC[C@H]21  20 ± 1  43 ± 1
C=NC1=CC(F)CO1 >> C=Nc1ccco1.F  -3 ± 1  46 ± 1
C=NC1=CC(F)CO1 >> C=NC(=O)/C=C(\C)F  -8 ± 1  69 ± 1
C=NC1=CC(F)CO1 >> C=N[C-]1CC(F)C=[O+]1  42 ± 2  73 ± 1
C=NC1=CC(F)CO1 >> C/N=C1/C=C(F)CO1  -7 ± 1  87 ± 1
CCC(=O)C(Cl)CN >> C=N.CC/C(O)=C\Cl  38 ± 1  47 ± 1
CCC(=O)C(Cl)CN >> CC[C@]1(O)NC[C@H]1Cl  14 ± 1  54 ± 1
CCC(=O)C(Cl)CN >> CC/C(O)=C(\Cl)CN  8 ± 1  68 ± 1
CCC(=O)C(Cl)CN >> C/C=C(\O)C(Cl)CN  10 ± 1  75 ± 1
CCC(=O)C(Cl)CN >> CC=C=O.NCCCl  30 ± 1  92 ± 1